Reactions found by calculation (gas phase, no zero-point energy; reactants and products apart; closed-shell steps only)

C=C=[C:1]1C(C)=N[CH2:4][N:3]=[N:2]1>>C=C=[C:1]=C(C)N=[CH2:4].[N:2]#[N:3]
broken C1-N2, N3-C4
energy change -22.5 ± 0.6 kcal/mol   barrier 18.8 ± 0.6 kcal/mol

C=[C:1]=C1N=N[CH2:2]N=C1C>>C=[CH:1]c1nn[cH:2]nc1C
broken C2-H3; formed C1-H3
energy change -39.2 ± 0.6 kcal/mol   barrier 48.4 ± 0.7 kcal/mol

C=C=[C:1]1N=N[CH2:2][N:3]=[C:4]1C>>C=C=[C:1]=NN=[CH2:2].C[C:4]#[N:3]
broken C1-C4, C2-N3
energy change 29.2 ± 0.6 kcal/mol   barrier 58.1 ± 0.6 kcal/mol

C=[C:1]=C1N=[N:2]CN=C1C>>C=[C:1]1C2=N[N:2]1CN=C2C
formed C1-N2
energy change 57.4 ± 0.6 kcal/mol   barrier 76.5 ± 0.7 kcal/mol

CC(/C=N\C#[C:1]Br)=[C:2](\N)O>>CC1=CN=C=[C:1](Br)[C:2]1(N)O
formed C1-C2
energy change 9.5 ± 0.7 kcal/mol   barrier 27.4 ± 0.7 kcal/mol

CC(/C=N\C#CBr)=[C:1](\[NH2:2])[OH:3]>>CC(/C=N\C#CBr)=[C:1]=[NH:2].[OH2:3]
broken C1-O3, N2-H4; formed O3-H4
energy change 27.8 ± 0.7 kcal/mol   barrier 63.6 ± 0.7 kcal/mol

CC(/C=[N:1]\C#CBr)=C(\N)[OH:2]>>C/C(=C\[NH:1]C#CBr)C(N)=[O:2]
broken O2-H3; formed N1-H3
energy change -13.9 ± 0.7 kcal/mol   barrier 66.5 ± 0.7 kcal/mol

COC(C)=C=C=[C:1](C=O)[CH2:2][NH2:3]>>COC(C)=C=C=[CH:1]C=O.[CH2:2]=[NH:3]
broken C1-C2, N3-H4; formed C1-H4
energy change 25.0 ± 0.8 kcal/mol   barrier 74.5 ± 2.1 kcal/mol

C[N:1](C)[CH:2](C#N)[OH:3]>>C[NH:1]C.N#C[CH:2]=[O:3]
broken N1-C2, O3-H4; formed N1-H4
energy change 22.0 ± 0.5 kcal/mol   barrier 37.1 ± 0.5 kcal/mol

CN(C(O)[C:2]#[N:3])[CH3:1]>>CN1C(O)[C:2](=[NH:3])[CH2:1]1
broken C1-H4; formed C1-C2, N3-H4
energy change 14.5 ± 0.5 kcal/mol   barrier 99.2 ± 0.6 kcal/mol

O=[N:1]C1NS1.S=C(Br)C=[C:2]=S>>O=[N+:1](C1NS1)[C:2](=S)/C=C(/[S-])Br
formed N1-C2
energy change -2.9 ± 2.3 kcal/mol   barrier 25.4 ± 0.8 kcal/mol

C=NCCC1=C[S:1][CH:2]1O>>C=NCC/C(C=[S:1])=[CH:2]\O
broken S1-C2
energy change -7.3 ± 0.6 kcal/mol   barrier 19.4 ± 0.6 kcal/mol

OC1S[CH:4]=C1[CH2:3][CH2:2]N=[CH2:1]>>O[C@H]1S[C@@H:4]([CH2:1]N=[CH2:2])C1=[CH2:3]
broken C2-C3; formed C1-C4
energy change -1.9 ± 0.6 kcal/mol   barrier 34.2 ± 0.6 kcal/mol

C=NCC[C:1]1=C[S:2][CH:3]1[OH:4]>>C=NCC[CH:1](C=[S:2])[CH:3]=[O:4]
broken S2-C3, O4-H5; formed C1-H5
energy change -3.8 ± 0.6 kcal/mol   barrier 56.0 ± 0.6 kcal/mol